Calculated barriers (gas phase, electronic energies; relative to separate molecules; closed-shell steps only; from a machine-learned potential)

C[Si@H](S)[C@]1(C)CCO[C@H]1Cl
- CC1=COCC1.C[SiH](S)Cl: barrier 36.5 ± 0.7 kcal/mol
- C/C(=C/Cl)CCO[SiH](C)S: barrier 57.0 ± 0.7 kcal/mol
- C[C@H]1CCO[C@H]1[Cl+][Si@H](C)[S-]: barrier 60.3 ± 0.7 kcal/mol
- C=C[C@](C)([C@@H](O)Cl)[Si@H](C)S: barrier 87.7 ± 0.7 kcal/mol

BCCC(C)CC
- BCC(CC)CC: barrier 45.5 ± 0.5 kcal/mol
- CBCC(C)CC: barrier 53.3 ± 0.5 kcal/mol

C=C(CS)CC#CO
- C=C1CSC([C]O)C1: barrier 35.5 ± 0.6 kcal/mol
- CC1(CS)CC1=C=O: barrier 39.7 ± 0.6 kcal/mol
- C=C(CS)CC=C=O: barrier 44.5 ± 0.6 kcal/mol
- CC1(CC#CO)CS1: barrier 52.7 ± 0.6 kcal/mol
- O[C][C@@]12C[C@]1(CS)C2: barrier 56.7 ± 0.6 kcal/mol
- OC1=C2CC2(CS)C1: barrier 61.9 ± 2.1 kcal/mol
- C=C(/C=C\[C]O)CS: barrier 64.0 ± 0.6 kcal/mol

CB/N=C(\F)Cl.S=C=C1CO1
- CBN1CC(=O)C(=S)C1(F)Cl: barrier 14.9 ± 0.8 kcal/mol

CCO/C=C(/O)C=O
- CCO[C@H]1C(=O)[C@@H]1O: barrier 42.9 ± 0.3 kcal/mol
- C=C.O=CC(O)C=O: barrier 48.4 ± 0.4 kcal/mol
- CCOCC(=O)C=O: barrier 73.2 ± 0.4 kcal/mol
- C[C@H]1O[C@@H]1/C(O)=C\O: barrier 73.3 ± 2.0 kcal/mol
- CCC(O)(C=O)C=O: barrier 73.7 ± 0.3 kcal/mol
- C=O.CCOC=C=O: barrier 123.7 ± 0.4 kcal/mol

CN1C/C1=N\C#N
- C/N=C1/CN=C=N1: barrier 42.4 ± 0.5 kcal/mol
- C=NC(=C)NC#N: barrier 45.9 ± 0.6 kcal/mol
- CN1C=C1N=C=N: barrier 78.2 ± 0.5 kcal/mol

CC(C)=C1BC1.CSC(=O)C#N
- C/[S+]=C(/C#N)O[BH-]1CC1=C(C)C: barrier -4.2 ± 0.8 kcal/mol
- CSC(=O)C(=N)C(C)(C)C1=CB1: barrier 21.7 ± 0.9 kcal/mol

C=C(C)C(=C=C=O)NC
- C=C(C)/C(C=C=O)=N\C: barrier 42.8 ± 0.6 kcal/mol
- C=C=C.CNC#CC=O: barrier 85.5 ± 0.7 kcal/mol

CC/C(C#CN)=C/CN
- CCC1=CCNC1[C]N: barrier 59.8 ± 0.6 kcal/mol
- C=CC(=C=C(N)N)CC: barrier 67.7 ± 2.1 kcal/mol

C[C@H]1COC[C@]1(C)CCO
- C=C[C@@]1(C)COC[C@@H]1C.O: barrier 71.0 ± 0.4 kcal/mol
- C=C(C)C(C)(CO)CCO: barrier 87.5 ± 0.4 kcal/mol
- CC(C)C(C)(C=O)CCO: barrier 89.3 ± 2.0 kcal/mol
- CC(C=O)C(C)(C)CCO: barrier 90.2 ± 2.0 kcal/mol
- C=O.CC1COCC1(C)C: barrier 92.9 ± 0.4 kcal/mol
- CCCOC/C(C)=C/CO: barrier 108.1 ± 0.4 kcal/mol

OC1(S)BC(F)=C1
- OC1=[S+][BH2-]C(F)=C1: barrier 32.8 ± 0.5 kcal/mol
- [OH2+][BH-]1C(=S)C=C1F: barrier 40.3 ± 0.5 kcal/mol

C[C@H](N)OC#C[C@@H](N)Cl
- CC=N.NC(Cl)C=C=O: barrier 13.4 ± 0.6 kcal/mol
- CC(N)OC#CC=N.Cl: barrier 16.3 ± 0.6 kcal/mol
- CC=N.NC(Cl)C#CO: barrier 29.7 ± 0.6 kcal/mol